Calculated reactions, lowest barriers found (gas phase, electronic energies; reactants and products apart; machine-learned potential, ±0.6 kcal/mol)

CC(N)NC#CCl

| product | reaction energy (kcal/mol) | barrier (kcal/mol) |
|---|---|---|
| CC=N.N=C=CCl | 2.1 | 33.3 |
| C=CN.N=C=CCl | 5.2 | 41.0 |
| C/C=N/C#CCl.N | 12.1 | 46.8 |
| CC(N)N=C=CCl | -17.0 | 76.0 |

CB(C)/C=C/O.C[C@H]1[C@H](O)[C@@H]1O

| product | reaction energy (kcal/mol) | barrier (kcal/mol) |
|---|---|---|
| CB(C)C[C@H](O)O[C@@H]1[C@@H](C)[C@@H]1O | -13.8 | 41.0 |

CO[C@](C)(Cl)N(C)[C@H](C)O

| product | reaction energy (kcal/mol) | barrier (kcal/mol) |
|---|---|---|
| CC=O.CNC(C)(Cl)OC | 9.0 | 40.1 |
| C=CN(C)C(C)(Cl)OC.O | 13.1 | 54.2 |

C=C1CN1/C(C)=C\O

| product | reaction energy (kcal/mol) | barrier (kcal/mol) |
|---|---|---|
| CC1=[N+](/C(C)=C\[O-])C1 | 12.3 | 29.1 |
| C=C(C)/N=C(\C)C=O | -36.4 | 45.2 |
| C#CC/N=C(/C)CO | -2.2 | 48.0 |